Loss of formaldehyde, calculated (gas phase, electronic energies; relative to the pair in contact; products in contact; closed-shell steps only; from a machine-learned potential)

(barrier, reaction energy; kJ/mol)
COC(=O)OCO.C[S-] | C=O.COC(=O)[O-].CS | 34 ± 3 | -2 ± 3
COC(=O)OCc1ccc([N+](=O)[O-])cc1.[Cl-] | C=O.O=[N+]([O-])c1ccc(CO[C]O)cc1.[Cl-] | 420 ± 10 | 208 ± 5
COC(=O)OC.[Br-] | C=O.CO[C]O.[Br-] | 453 ± 9 | 207 ± 2
COC(=O)OCOC(F)(F)F.[Cl-] | C=O.COC(=O)Cl.[O-]C(F)(F)F | 155 ± 4 | 66 ± 4
C=C(C)COC(=O)OC.[Br-] | C=C(C)CO[C]O.C=O.[Br-] | 471 ± 9 | 237 ± 3
COC(=O)OCS.[Cl-] | C=O.COC(=O)Cl.[SH-] | 188 ± 2 | 153 ± 2